Lowest calculated barriers found (electronic energies, gas phase; products apart; closed-shell steps only)

Start: O=C[C@@H](O)[C@H](O)Cl

| product | barrier (kJ/mol) | reaction energy (kJ/mol) |
|---|---|---|
| Cl.O=CC(O)C=O | 163 ± 2 | 53 ± 2 |
| Cl.O=C/C(O)=C/O | 210 ± 2 | 28 ± 2 |
| O[C@@H]1[C@@H](O)O[C@@H]1Cl | 241 ± 2 | 49 ± 2 |
| O/C=C(/O)C(O)Cl | 283 ± 2 | 37 ± 2 |

Start: CN1CC(C)(C)C1(C)Cl

| product | barrier (kJ/mol) | reaction energy (kJ/mol) |
|---|---|---|
| C=NCC(C)(C)C(C)Cl | 275 ± 9 | -13 ± 3 |
| C/N=C(/C)Cl.C=C(C)C | 286 ± 9 | 47 ± 3 |